Computed activation energies (gas phase, no zero-point energy; relative to the pair in contact; ±0.8 kcal/mol)

product, barrier (kcal/mol)

From CO.[NH-]C1=CC1
[CH-]=C(N)COC	43

* * *

From C#Cc1ccccn1.C=C[O-]
C=CO.[C-]#Cc1ccccn1	5
[CH-]=C=C1N=CC=CC1CC=O	18
[CH-]=C=C1C=CC(CC=O)C=N1	18
[CH-]=C(OC=C)c1ccccn1	23
C=CO.[CH-]=C=C=C/C=C\C#N	70